Loss of nitrogen: 10 computed examples (gas phase, no zero-point energy; products apart; closed-shell steps only; from a machine-learned potential, ±0.8 kcal/mol)

reaction energy in kcal/mol
- CN(C)[C@H]1CCC[C@@H]1C(=O)N=[N+]=[N-] → CN(C)[C@H]1CCC[C@@H]1N=C=O.N#N: -53
- CO[C@H]1CCC[C@H]1N=[N+]=[N-] → COC1C=NCCC1.N#N: -48
- FC1CN=NS1 → C=C(F)S.N#N: -31
- [N-]=[N+]=N[C@H]1CCC[C@H]1C(F)(F)F → FC(F)(F)C1CCCC=N1.N#N: -52
- [N-]=[N+]=C[C@H]1CCC[C@H]1CN → N#N.[CH-]1[NH2+]C[C@@H]2CCC[C@H]12: 0
- CC(C)(C)CC#CN=N → C#CCC(C)(C)C.N#N: -59
- [N-]=[N+]=NC(=O)[C@H]1CCC[C@H]1C(=O)O → N#N.O=C=N[C@H]1CCC[C@H]1C(=O)O: -54
- CC(=O)O[C@H]1CCC[C@H]1N=[N+]=[N-] → C[C@]12O[C@H]3CCC[C@H]3N1O2.N#N: -5
- CO[C@H]1CCC[C@@H]1C(=O)N=[N+]=[N-] → CO[C@H]1CCC[C@@H]1N=C=O.N#N: -54
- CCC(O)B(CS)N=N → CCC(O)[BH-]1C[SH+]1.N#N: -36